Calculated reactions, lowest barriers found (gas phase, no zero-point energy; reactants and products apart; closed-shell steps only; machine-learned potential)

reaction, barrier, reaction energy (kcal/mol)
C=COC=C=CO >> C#CC(O)CC=O  33.8 ± 0.3  -17.2 ± 0.3
C=COC=C=CO >> C#CC=O.C=CO  45.6 ± 0.3  8.5 ± 0.3
C=COC=C=CO >> C[C@@H]1O[C@@H]1C#CO  51.2 ± 0.3  8.2 ± 0.3
C=COC=C=CO >> C#CCO.C=C=O  52.4 ± 0.3  7.4 ± 0.3
C=COC=C=CO >> C#C.O=C/C=C\O  57.4 ± 0.4  4.1 ± 0.3
C=COC=C=CO >> O=CC1=COCC1  62.1 ± 0.3  -47.9 ± 0.3
C[C@@H](S)[C@]1(O)NO1 >> CC(S)C(=O)NO  46.1 ± 0.5  -20.4 ± 0.5
C=C(Br)C(N)F >> C=C(Br)C=N.F  41.9 ± 0.5  12.2 ± 0.4
C=C(Br)C(N)F >> C[C@@]1(Br)N[C@H]1F  74.6 ± 0.4  12.9 ± 0.4
C=C(Br)C(N)F >> Br.C#CC(N)F  75.2 ± 0.4  35.0 ± 0.5
C=C(Br)C(N)F >> Br.C=C=C(N)F  81.1 ± 0.4  37.6 ± 0.5
CCC(N)O/C(CS)=N/N >> CCC=N.NNC(=O)CS  24.7 ± 0.7  5.5 ± 0.7
CCC(N)O/C(CS)=N/N >> C=C(N=N)OC(N)CC.S  53.6 ± 0.7  33.6 ± 0.7
C#CC(C)(C)CC=N >> C=CNC=C=C(C)C  44.9 ± 0.6  4.0 ± 0.6
C#CC(C)(C)CC=N >> C=C1N=CCC1(C)C  74.8 ± 2.1  -32.2 ± 0.6
C1=C(N2OO2)C1.NC1=[S+][BH2-]1 >> NC1=[BH-][S+]1C1(N2OO2)CC1  13.3 ± 0.7  -27.8 ± 0.7
C1=C(N2OO2)C1.NC1=[S+][BH2-]1 >> N=C1BS1.OON=C1CC1  16.1 ± 0.7  -59.4 ± 0.7
C=C1CN[C@H]2C[C@@H](C1)C2 >> C=C(C)CNC1C=CC1  65.5 ± 0.7  19.8 ± 0.6
C=C1CN[C@H]2C[C@@H](C1)C2 >> C=C1CCC(CC=N)C1  69.8 ± 0.7  -14.2 ± 0.6
C=C1CN[C@H]2C[C@@H](C1)C2 >> C=C(CN)CC1C=CC1  74.1 ± 0.6  16.6 ± 0.6
C=C1CN[C@H]2C[C@@H](C1)C2 >> C[C@@]12CN1[C@H]1C[C@@H](C2)C1  77.2 ± 0.7  8.8 ± 0.6
C=C1CN[C@H]2C[C@@H](C1)C2 >> C=C1CN=CCC(C)C1  86.3 ± 0.6  -11.7 ± 0.6
C=CCCC1=NC1 >> C=CCN1CC1=C  42.5 ± 0.6  10.7 ± 0.5
C=CCCC1=NC1 >> C[C@@H]1CC[C@]12C=N2  56.7 ± 0.5  4.6 ± 0.5
C=CCCC1=NC1 >> CC1CCC2=CN21  58.4 ± 0.5  29.5 ± 0.5
C=CCCC1=NC1 >> C1=C2CCCCN12  59.0 ± 0.5  21.2 ± 0.5
C=CCCC1=NC1 >> CC1CC=C2CN21  66.2 ± 0.5  11.8 ± 0.5
C=CCCC1=NC1 >> C1=C2CN2CCC1  68.3 ± 0.5  -2.8 ± 0.5
C=CCCC1=NC1 >> [C-]#[N+]CCCC=C  71.3 ± 0.5  -17.9 ± 0.5
C=CCCC1=NC1 >> C=CCC1CC1=N  77.6 ± 2.1  -0.5 ± 0.5
C=CCCC1=NC1 >> C=CCC=C=NC  79.8 ± 0.5  -7.0 ± 0.5
NC1=C=CS[C@@H]2B[C@H]12 >> C#C/C(N)=C\BC=S  6.0 ± 0.6  -22.4 ± 0.6
NC1=C=CS[C@@H]2B[C@H]12 >> N=C1C=C[S+]2[BH-]3C1C32  31.9 ± 0.6  -40.6 ± 0.6
NC1=C=CS[C@@H]2B[C@H]12 >> B1C=C1.NC#CC=S  40.2 ± 0.6  17.4 ± 0.6
FC12O[PH]1=C2Br.SC=C1CCC1 >> F[C@@]1(C2(C=S)CCC2)OP[C@H]1Br  21.2 ± 0.8  -38.2 ± 0.8
FC12O[PH]1=C2Br.SC=C1CCC1 >> FC12OP1(C1(CS)CCC1)=C2Br  30.2 ± 1.0  -33.5 ± 0.8
FC12O[PH]1=C2Br.SC=C1CCC1 >> O=C(F)C(Br)PC1(C=S)CCC1  33.9 ± 0.8  -45.6 ± 0.8
FC12O[PH]1=C2Br.SC=C1CCC1 >> F[C@@H]1OP[C@@]1(Br)[C@@H](S)C1=CCC1  38.8 ± 0.9  -28.9 ± 0.8
C/N=C1\CNP1F >> C/N=C1\CN=P1.F  64.2 ± 0.5  46.6 ± 0.5
C/N=C1\CNP1F >> C=N/C(CN)=P/F  77.8 ± 0.5  13.1 ± 0.5
C/N=C1\CNP1F >> C=NC1=PNC1.F  83.1 ± 0.5  42.4 ± 0.5
C/N=C1\CNP1F >> CNC12CN1P2F  84.4 ± 0.5  21.3 ± 0.5
C1=CC2(CN2)OC1 >> [CH2-]/[NH+]=C1\C=CCO1  33.6 ± 0.5  20.9 ± 0.5
C1=CC2(CN2)OC1 >> NCc1ccco1  52.4 ± 0.5  -30.2 ± 0.5
C1=CC2(CN2)OC1 >> CNc1ccco1  60.2 ± 0.5  -26.6 ± 0.5
C1=CC2(CN2)OC1 >> NCC1=C=CCO1  60.6 ± 0.5  35.5 ± 0.5
C1=CC2(CN2)OC1 >> C/N=C1\C=CCO1  61.0 ± 0.5  -21.3 ± 0.5
C1=CC2(CN2)OC1 >> OC/C=C\C1=NC1  61.9 ± 0.5  14.6 ± 0.5
C1=CC2(CN2)OC1 >> N=C1CC=CCO1  68.5 ± 2.1  -23.0 ± 0.5
C1=CC2(CN2)OC1 >> O=CC/C=C1\CN1  71.8 ± 0.5  11.2 ± 0.5